Easiest reactions found, calculated (electronic energies, gas phase; products apart; closed-shell steps only)

# CC/N=C(\C=S)N(Cl)CCS
- CCNC1(C=S)SCCN1Cl: barrier 24.4 ± 0.8 kcal/mol   ΔE -12.1 ± 0.8 kcal/mol
- C/C=N/C(=C\S)N(Cl)CCS: barrier 25.5 ± 0.8 kcal/mol   ΔE -2.0 ± 0.8 kcal/mol
- C/C=N\C1(N(Cl)CCS)CS1: barrier 38.3 ± 0.8 kcal/mol   ΔE 0.6 ± 0.8 kcal/mol
- C=CS.CCN/C(C=S)=N/Cl: barrier 46.0 ± 0.8 kcal/mol   ΔE 6.7 ± 0.8 kcal/mol
- CC/N=C(\C=S)[N-]CC[SH+]Cl: barrier 51.1 ± 2.1 kcal/mol   ΔE 35.0 ± 2.1 kcal/mol
- CC/N=C(C=S)/N=C/CS.Cl: barrier 55.2 ± 2.1 kcal/mol   ΔE -13.8 ± 0.8 kcal/mol
- C=N/C(=C/SC)N(Cl)CCS: barrier 79.6 ± 0.8 kcal/mol   ΔE 3.2 ± 0.8 kcal/mol

# C[C@@H]1CN=N[C@@H](C)C1
- C[C-](CC(C)C)[N+]#N: barrier 59.1 ± 2.1 kcal/mol   ΔE 6.9 ± 0.6 kcal/mol
- C=CC.C=N/N=C/C: barrier 60.5 ± 0.6 kcal/mol   ΔE 30.9 ± 0.6 kcal/mol
- C=CCC(C)NN=C: barrier 73.5 ± 0.6 kcal/mol   ΔE 16.2 ± 0.6 kcal/mol
- C.CC1C=NN=CC1: barrier 74.3 ± 0.6 kcal/mol   ΔE 12.2 ± 0.6 kcal/mol
- C/C=N/N=C\C(C)C: barrier 110.0 ± 0.6 kcal/mol   ΔE 3.5 ± 0.6 kcal/mol